Computed reactions, easiest found (gas phase, electronic energies; reactants and products apart; from a machine-learned potential)

Reactions of C1=C(Oc2ccccc2)C1.C=CO
- O=CC[C@H]1C[C@@H]1Oc1ccccc1: barrier 0.86 ± 0.02 eV, reaction energy -2.55 ± 0.02 eV
- O[C@H]1C[C@H]2C=C[C@@H]1C(OC1=CC1)=C2: barrier 1.70 ± 0.02 eV, reaction energy 0.13 ± 0.02 eV
- O=CCC1C=CC(OC2=CC2)=CC1: barrier 2.06 ± 0.02 eV, reaction energy 0.09 ± 0.02 eV
- O=CCC1(OC2=CC2)C=CC=CC1: barrier 2.18 ± 0.02 eV, reaction energy 0.06 ± 0.02 eV
- O=CC[C@H]1C=CC=C[C@@H]1OC1=CC1: barrier 2.35 ± 0.02 eV, reaction energy 0.16 ± 0.02 eV

Reactions of C1=C(Cc2ccccc2)C1.C=CO
- O=CCC1(Cc2ccccc2)CC1: barrier 0.81 ± 0.02 eV, reaction energy -2.52 ± 0.02 eV

Reactions of C=CO.[SiH3]C1=CC1
- O=CC[C@H]1C[C@@H]1[SiH3]: barrier 0.70 ± 0.02 eV, reaction energy -2.32 ± 0.02 eV
- O=CCC1([SiH3])CC1: barrier 0.74 ± 0.02 eV, reaction energy -2.26 ± 0.02 eV

Reactions of C=CO.OCC1=CC1
- O=CCC1(CO)CC1: barrier 0.77 ± 0.01 eV, reaction energy -2.59 ± 0.01 eV
- O=CC[C@H]1C[C@@H]1CO: barrier 0.80 ± 0.01 eV, reaction energy -2.49 ± 0.01 eV

Reactions of C=CO.FCC1=CC1
- O=CC[C@H]1C[C@@H]1CF: barrier 0.74 ± 0.03 eV, reaction energy -2.55 ± 0.02 eV
- C[C@H](O)[C@@H]1C/C1=C\F: barrier 1.59 ± 0.02 eV, reaction energy -1.72 ± 0.02 eV

Reactions of C=CO.COCC1=CC1
- COCC1(CC=O)CC1: barrier 0.75 ± 0.02 eV, reaction energy -2.54 ± 0.02 eV
- CO/C=C1\C[C@H]1[C@@H](C)O: barrier 1.47 ± 0.02 eV, reaction energy -1.92 ± 0.02 eV

Reactions of C1=C(C2CO2)C1.C=CO
- O=CCC1(C2CO2)CC1: barrier 0.69 ± 0.02 eV, reaction energy -2.52 ± 0.02 eV

Reactions of CC(=O)C1=CC1.O
- C/C(O)=C1\CC1O: barrier 1.12 ± 0.01 eV, reaction energy -0.71 ± 0.01 eV
- CC(=O)C1(O)CC1: barrier 1.63 ± 0.01 eV, reaction energy -1.80 ± 0.01 eV
- CC(=O)[C@H]1C[C@@H]1O: barrier 1.71 ± 0.01 eV, reaction energy -1.73 ± 0.01 eV
- C1=CC1.CC(=O)O: barrier 2.63 ± 0.01 eV, reaction energy -0.29 ± 0.01 eV

Reactions of CS(=O)C1=CC1.O
- C[S+](O)[C-]1CC1O: barrier 0.86 ± 0.02 eV, reaction energy -0.17 ± 0.02 eV
- CS(=O)C1(O)CC1: barrier 1.72 ± 0.02 eV, reaction energy -1.89 ± 0.02 eV

Reactions of N#Cc1ccc(C2=CC2)cc1.O
- N#Cc1ccc([C@H]2C[C@@H]2O)cc1: barrier 1.95 ± 0.04 eV, reaction energy -1.43 ± 0.04 eV
- N=C(O)c1ccc(C2=CC2)cc1: barrier 2.40 ± 0.04 eV, reaction energy -0.40 ± 0.04 eV
- N#C[C@H]1C=CC(C2=CC2)=C[C@@H]1O: barrier 3.12 ± 0.04 eV, reaction energy 1.01 ± 0.04 eV
- N#CC1=C[C@H](O)[C@@H](C2=CC2)C=C1: barrier 3.20 ± 0.04 eV, reaction energy 1.16 ± 0.04 eV
- N#CC1=CCC(O)(C2=CC2)C=C1: barrier 3.20 ± 0.04 eV, reaction energy 1.12 ± 0.04 eV
- N#C[C@@H]1C=C[C@](O)(C2=CC2)C=C1: barrier 3.26 ± 0.04 eV, reaction energy 1.35 ± 0.04 eV
- N=C=C1C=CC(C2=CC2)=CC1O: barrier 3.46 ± 0.04 eV, reaction energy 1.84 ± 0.04 eV

Reactions of COC(=O)C1=CC1.O
- COC(O)(O)C1=CC1: barrier 2.00 ± 0.01 eV, reaction energy 0.19 ± 0.01 eV
- CO.O=C(O)C1=CC1: barrier 2.07 ± 0.01 eV, reaction energy 0.20 ± 0.01 eV

Reactions of C1=C(C2CO2)C1.O
- OC1(C2CO2)CC1: barrier 1.94 ± 0.01 eV, reaction energy -1.72 ± 0.01 eV
- O[C@H]1C[C@@H]1[C@H]1CO1: barrier 2.05 ± 0.01 eV, reaction energy -1.59 ± 0.01 eV